Calculated relative energies of isomers, kJ/mol (electronic energies, gas phase; best shapes found; ±3 kJ/mol)

CCC1=NCCC(=O)C1  0
CCC1=NCC=C(O)C1  35
CC/C(C)=N/CC=C=O  108
C/C=C1\C[C@H](O)[C@@H]2CN12  146

O=NOCOP(=O)(O)OP(=O)(O)O  0
O=[N+]([O-])COP(=O)(O)OP(=O)(O)O  11
O=NCOP1(O)(OP(=O)(O)O)OO1  299
O=NCOP(=O)(O)OP(=O)(O)[OH+][O-]  479

C=C1OBC(C)=C1F  0
C=C1OBC(F)=C1C  2
CC1=C(F)C12CBO2  243
C=[BH-]/[O+]=C1C(C)=C\1F  407

CC[CH+]/C=C/CN  0
C[C@@]12C[C@H]1[C@H]2C[NH3+]  5
C[C@H]1C[C@@H]1[CH+]CN  15